Isomers, calculated energies in kcal/mol (electronic energies, gas phase; best shapes found)

| isomer | energy |
|---|---|
| OCC1CC=COC1 | 0.0 |
| C=C1CC(CO)CO1 | 0.9 ± 0.3 |
| C#CCC(CO)CO | 27.1 ± 0.3 |

---

| isomer | energy |
|---|---|
| C=CC(=O)C(C)(C)O | 0.0 |
| CC1OC(C)(C)C1=O | 6.8 ± 0.3 |
| C=CC1(O)OC1(C)C | 19.0 ± 0.3 |

---

| isomer | energy |
|---|---|
| COC(C)CC=N | 0.0 |
| C/N=C/C(C)OC | 4.7 ± 0.5 |
| C=NCC(C)OC | 8.3 ± 0.5 |
| CO[C@H](C)[C@@H]1CN1 | 16.0 ± 0.5 |

---

| isomer | energy |
|---|---|
| C[C@]1(ON)NCC(=O)[C@H]1P | 0.0 |
| CC1(ON)NCC(O)=C1P | 7.2 ± 0.7 |
| C[C@]1(ON)NC[C@@]2(O)P[C@@H]12 | 14.1 ± 0.7 |
| CC(C=P)(NCC=O)ON | 26.5 ± 0.7 |
| C[C@@]1(ON)[C@H](P)[C@@]2(O)CN21 | 44.2 ± 0.7 |